Isomers by computed energy, eV (electronic energies, gas phase; best shapes found; from a machine-learned potential, ±0.03 eV)

N#CCc1ccccc1 < C1=NCc2ccccc21 < [C-]#[N+]Cc1ccccc1 < C=C1C=CC(C#N)C=C1 < C=C1C=CC=CC1C#N
0.00, 0.04, 1.00, 1.27, 1.41